Easiest reactions found, calculated (gas phase, electronic energies; products apart; closed-shell steps only; ±2 kJ/mol)

# C=CC(=S)C(=O)S
  C=CC1(S)SC1=O   activation energy 114 kJ/mol   ΔE 48 kJ/mol
  C=CC(=S)C(O)=S   activation energy 143 kJ/mol   ΔE 7 kJ/mol  ([1,3] hydrogen shift)
  CC=C=S.O=C=S   activation energy 205 kJ/mol   ΔE -19 kJ/mol

# CO[C@](C)(O)[C@@](C)(F)NO
  COC(C)(O)/C(C)=N\O.F   activation energy 199 kJ/mol   ΔE 27 kJ/mol  (loss of hydrogen fluoride)
  CC(=O)C(C)(F)NO.CO   activation energy 200 kJ/mol   ΔE 49 kJ/mol  (loss of methanol)
  CO[C@](C)(O)[C@@H](C)F.N=O   activation energy 433 kJ/mol   ΔE 139 kJ/mol

# CB1CCC1=O
  C[B-]1(C#[O+])CC1   activation energy 7 kJ/mol   ΔE -62 kJ/mol  ([1,2] shift of a group)
  C=C[BH-](C)C#[O+]   activation energy 152 kJ/mol   ΔE -41 kJ/mol
  C/B=C/CC=O   activation energy 161 kJ/mol   ΔE 58 kJ/mol
  O=C1CBCC1   activation energy 179 kJ/mol   ΔE -87 kJ/mol
  C=CC(=O)BC   activation energy 187 kJ/mol   ΔE 1 kJ/mol